Isomers by computed energy, kcal/mol (gas phase, electronic energies; best shapes found)

CC1=C(N)[C@@H](O)[C@@](C)(N)[C@H]1F < C[C@H]1C(=N)[C@@H](O)[C@@](C)(N)[C@H]1F < CC[C@H](F)[C@](C)(N)[C@H](O)C#N < CC(=N)[C@@H](F)[C@@H](C)/C(N)=C/O
0.0, 4.9 ± 0.8, 10.4 ± 0.8, 18.6 ± 0.8

---

CC[SiH2]N1CSSCC1F < CC[SiH2]N1CS[C@H](S)[C@H]1F < CC[SiH2]SCNC(F)C=S < CC[SiH2]N(CS)C(F)C=S
0.0, 4.6 ± 0.7, 22.3 ± 0.7, 26.1 ± 0.7

---

C=C1N=CC=C1[C@@H]1S[C@H]1C < C=C1N=C[C@@]23C[C@H](S)[C@@H]2[C@@H]13 < CC1=N[C@@H]2S[C@@H](C)[C@@H]3C1=C32 < CC1=C=C(/C=C(/C)S)C=N1 < C=C1N=CC2=C1[C@H]2[C@H](C)S < C[C@@H]1SCC2=NCC3=C2[C@H]31 < C[C@H](S)[C@H]1C2=CN=C3C[C@@]231
0.0, 25.0 ± 0.7, 53.9 ± 0.7, 60.6 ± 2.1, 66.0 ± 0.7, 69.8 ± 0.7, 99.0 ± 0.7

---

CN/C(C)=N/C(C)(C)F < CNC1CN1C(C)(C)F < [CH2-]/[N+](=C\NC)C(C)(C)F
0.0, 26.2 ± 0.6, 54.1 ± 0.6

---

C=NC(CC=N)C(C)=O < C=CNC(N=C)C(C)=O < C=CNO/C(C)=C/N=C
0.0, 1.3 ± 0.6, 51.1 ± 0.6

---

CN(CCS)C(F)=S < CN(CCF)C(=S)S < CN1CCSC1(F)S < C[NH+]1CCSC1(F)[S-] < C=CN(C)C(F)(S)S
0.0, 1.8 ± 0.6, 2.8 ± 0.6, 18.3 ± 0.6, 23.7 ± 0.6

---

CO/N=C/C(C)PO < CON/C=C(/C)PO < CON[C@H]1OP[C@@H]1C
0.0, 14.0 ± 0.6, 17.6 ± 0.6

---

CNCN(O)C(C)=N < CNC/[N+]([O-])=C(/C)N < C=C(N)N(O)CNC
0.0, 5.7 ± 0.6, 10.8 ± 0.6

---

C/N=C\[C@H]1P[C@@H]1C ≈ CNC1=CC(C)P1 < C/N=C/[C@H]1C[C@H]1P < CN=C=CC(C)P < CC1C=[C-][NH+](C)P1
0.0, 0.0, 10.4 ± 0.5, 11.1 ± 0.5, 38.7 ± 0.5

---

C/C=C/N(C)[SiH2]F < CN[SiH2]/C=C(/C)F < C[C@H](F)[C@H]1[SiH2]N1C
0.0, 42.6 ± 0.5, 71.6 ± 0.5